[1,5] shift of a group, calculated (gas phase, no zero-point energy; closed-shell steps only)

reaction energy in kcal/mol
C/C=N\C=C=C(C)CC | CCC#C/C=N\C(C)C | -2.5 ± 0.6
C=C/C(N)=C1/CCC1N | NC/C=C(/N)C1=CCC1 | 5.9 ± 0.6
CCC1=C(C)C=NC(OO)C1 | CCC1(OO)CC=NC=C1C | 5.2 ± 0.8
CC1=C=C(O)N=C1C | CC1=C=C(C)C(O)=N1 | -1.9 ± 2.1
C=C(C1=C[C@H]1C)[C@H](C)O | CCC(=C1C=C1)C(C)O | 10.8 ± 0.4
C=CC(Br)=C=C1CO1 | BrC1=CCOCC#C1 | -2.0 ± 0.6
CSC=C=C=NCBr | CN(C#CC=S)CBr | 2.3 ± 0.6
CC(C)c1c(Cl)nnn1N | CC(C)c1nn(N)nc1Cl | -2.4 ± 0.7
CO/N=C(/F)C#N | CN=C=C(F)N=O | 32.6 ± 0.5
C=CC(Br)=C=C1CO1 | BrC1=CCCOC#C1 | 3.1 ± 0.6